Calculated relative energies of isomers, eV (gas phase, no zero-point energy; best shapes found; from a machine-learned potential)

isomer,energy
CC/C=C/C1=NCCC1=O,0.00
C=C/N=C(C=O)/C=C/CC,1.24 ± 0.03
C/C=N\C(=C=O)/C=C/CC,1.31 ± 0.03
C/C=N\C(C=O)=C\C1CC1,1.48 ± 0.03

isomer,energy
CNC1=CC(F)C(=O)N1,0.00
CNC1=CC(F)OC=N1,0.32 ± 0.03
CN/C(=C/CF)N=C=O,0.39 ± 0.03
CNC(/C=C\F)=N/C=O,0.59 ± 0.03
C/N=C(\C=C/F)NC=O,0.63 ± 0.03
CN[C@]1(N=C=O)C[C@H]1F,1.01 ± 0.03

isomer,energy
O=C(CC1CCC1)C(F)(F)F,0.00
OC(C=C1CCC1)C(F)(F)F,0.34 ± 0.03
FC(F)(F)[C@H]1O[C@H]1C1CCC1,0.92 ± 0.03
FC(F)(F)[C@@H]1[C@H]2CCCO[C@@H]21,1.54 ± 0.03

isomer,energy
O=C(O)CF,0.00
O=CC(O)F,0.67 ± 0.02
O[C@H]1O[C@H]1F,1.42 ± 0.02

isomer,energy
C#CCC(=O)CCF,0.00
C#CCCC(=O)CF,0.04 ± 0.02
C#C/C=C/C(O)CF,0.57 ± 0.02
C#CC[C@H]1O[C@@H]1CF,1.10 ± 0.02

isomer,energy
N#CCC(=O)CC(F)(F)F,0.00
N#CCCC(=O)C(F)(F)F,0.21 ± 0.03
N#C/C=C/C(O)C(F)(F)F,0.54 ± 0.03
N#CC[C@H]1O[C@@H]1C(F)(F)F,1.11 ± 0.03
C=C=NC(C=O)C(F)(F)F,1.64 ± 0.03
N=C=C[C@H]1O[C@@H]1C(F)(F)F,2.14 ± 0.03
N#CCC1[OH+][C-]1C(F)(F)F,3.86 ± 0.03

isomer,energy
CC(=O)OC(=O)CBr,0.00
CC(=O)OC(Br)C=O,0.58 ± 0.02
CC(=O)O[C@H]1O[C@H]1Br,1.37 ± 0.02
C=C(O)O[C@H]1O[C@H]1Br,2.50 ± 0.02

isomer,energy
C#CC[C@H]1O[C@H]1C(C)=O,0.00
C#CCC(=O)CC1CO1,0.11 ± 0.02
C#CC[C@H]1O[C@H]1CC=O,0.25 ± 0.02
C#CC[C@H]1O[C@H]1[C@@H]1CO1,1.23 ± 0.02

isomer,energy
NC(=O)C/C=N/O,0.00
NC(=O)/C=C/NO,0.35 ± 0.02
N/C(O)=C/C=N\O,0.71 ± 0.02
N=C(O)/C=C/NO,0.91 ± 0.02
N/C(O)=C\C=[NH+]/[O-],0.94 ± 0.02
N/C(O)=C/C1NO1,1.49 ± 0.02
NC(O)=C=CNO,2.21 ± 0.02

isomer,energy
OC1CNCSC1,0.00
OCC1CNCS1,0.16 ± 0.02
CNCSCC=O,0.64 ± 0.02
CN1CC(O)CS1,0.68 ± 0.02
CSCNCC=O,0.70 ± 0.02
C=NCC(O)CS,0.71 ± 0.02
O[C-]1C[NH2+]CSC1,3.32 ± 0.02